Calculated barriers for different R in [R]C=CC with hydrogen bromide (addition) (electronic energies, gas phase; relative to separate molecules; lowest routes found; ±0.5 kcal/mol)

R = benzyl: Br.C/C=C/Cc1ccccc1 → CC(Br)CCc1ccccc1

| R | barrier (kcal/mol) | reaction energy (kcal/mol) |
|---|---|---|
| dimethylphosphino | 30 | -21 |
| benzyl | 30 | -23 |
| ethyl | 30 | -22 |
| H | 30 | -24 |
| propargyl | 31 | -23 |
| isopropenyl | 35 | -16 |
| formyl | 35 | -17 |